Calculated reaction energies (electronic energies, gas phase; from a machine-learned potential)

reactant: C[C@H]1[C@H]2[C@H](Cc3ccccc3)[C@@H]12
product: C/C=C/C=C/Cc1ccccc1
reaction energy: -1.34 ± 0.02 eV

reactant: C[C@H]1C[C@@H]1/C=N/N=S
product: C[C@H]1C[C@@H]1/C=N/S#N
reaction energy: -0.20 ± 0.09 eV

reactant: C[C@H]1C[C@@H]1/C=N/N=S
product: C[C@@]12C[C@@H]1[C@H]2/N=N\S
reaction energy: 0.56 ± 0.09 eV

reactant: C[C@H]1C[C@@H]1/C=N/N=S
product: C[C@H]1[C@H]2[C@@H](/N=N\S)[C@@H]12
reaction energy: 0.78 ± 0.09 eV